Isomers, calculated energies in kJ/mol (gas phase, no zero-point energy; best shapes found; from a machine-learned potential, ±2 kJ/mol)

isomer,energy
CNC1(C)CCC(=N)C1,0
CNC1(C)CC=C(N)C1,11
C/N=C(/C)C/C=C(\C)N,51
CN1[C@]2(C)CC[C@@]1(N)C2,51
CN[C@@]12CC[C@@](N)(C1)C2,61
CN1[C@H]2C[C@]1(C)C[C@@H]2N,87

isomer,energy
N/C=C\C#CCCl,0
C=C=C(C=N)CCl,4
N/C=C/C#CCCl,11
N=CCC#CCCl,24
C=C=C(Cl)CC=N,26

isomer,energy
CSC(=S)N(C)C(C)=O,0
CSC(=NC(C)=O)SC,17
C=C(O)N(C)C(=S)SC,67
CC(=O)[N+](C)(C)C(=S)[S-],100
C=[N+](C(C)=O)C([S-])SC,188

isomer,energy
C=CC(=O)NOCS,0
C=C/C(O)=N\OCS,9
C=C=C(O)NOCS,152

isomer,energy
C=C[Si@H](C)[C@](C)(N)S,0
C[C@H]1C[Si@@H]1[C@](C)(N)S,83
C[C@H]1C[Si@@H]1[C@](C)([NH3+])[S-],168

isomer,energy
C#CC/C(S)=N/C,0
C#CC/C=[N+](/C)[S-],62
C#CCC1SN1C,82
C[N+]12C=[C-]CC1S2,248